Loss of formaldehyde: 6 computed examples (gas phase, electronic energies; products apart; closed-shell steps only; from a machine-learned potential)

(barrier, reaction energy; kcal/mol)
C=C(F)C(C#N)OCO>>C=C(F)C(O)C#N.C=O  51.7 ± 0.6  16.9 ± 0.6
C=C(CO)[C@]1(C)C[C@]1(O)CO>>C=C[C@]1(C)C[C@]1(O)CO.C=O  93.5 ± 0.4  20.7 ± 0.4
COC(=S)C[C@H](CO)[C@@H](C)Br>>C=O.COC(=S)CCC(C)Br  95.4 ± 0.8  19.0 ± 0.8
CCC(C=O)COC>>C=O.CCC(C)C=O  89.0 ± 2.0  8.4 ± 0.3
COC1(/N=C/Br)CO1>>BrC/N=C1\CO1.C=O  56.5 ± 0.6  18.9 ± 0.6
CC(C)C(/C=N/S)CO>>C=O.CC(C)/C=C/NS  38.6 ± 0.6  25.1 ± 0.6